Calculated reactions (electronic energies, gas phase; relative to separate molecules)

reactant: C=CC=C.NC(=O)CCl
product: NC1(CCl)CC=CCO1
barrier: 166 ± 3 kJ/mol

reactant: C=CC=C.NC(=O)CCl
product: C/C=C\COC(=N)CCl
barrier: 179 ± 3 kJ/mol

reactant: C=CC=C.NC(=O)CCl
product: C=CCCOC(=N)CCl
barrier: 185 ± 3 kJ/mol

reactant: C=CC=C.NC(=O)CCl
product: NC/C=C\CC(=O)CCl
barrier: 213 ± 3 kJ/mol

reactant: C=CC=C.NC(=O)CCl
product: C=CCCNC(=O)CCl
barrier: 289 ± 3 kJ/mol

* * *

reactant: C=CC=C.CC(=O)NC=O
product: CC(=O)NC1CC=CCO1
barrier: 163 ± 3 kJ/mol

reactant: C=CC=C.CC(=O)NC=O
product: C/C=C\CC(=O)NC(C)=O
barrier: 203 ± 3 kJ/mol

reactant: C=CC=C.CC(=O)NC=O
product: C=CC(C)OC(=C)NC=O
barrier: 207 ± 3 kJ/mol

reactant: C=CC=C.CC(=O)NC=O
product: C=CC(C)O/C=N\C(C)=O
barrier: 230 ± 3 kJ/mol

reactant: C=CC=C.CC(=O)NC=O
product: C/C=C\CCC(=O)NC=O
barrier: 248 ± 9 kJ/mol